Computed reactions and their energies (gas phase, electronic energies; relative to separate molecules)

From B[C@H](F)O[C@H](F)[C@@H](N)CC

| product | reaction energy (kcal/mol) | kind |
|---|---|---|
| CC[C@H](N)[C@@H](F)OBCF | -48.3 ± 0.7 |  |
| BO[C@H](F)[C@H](F)[C@@H](N)CC | -41.9 ± 0.7 |  |
| B[C@H](F)O[C@@H](N)[C@H](F)CC | -0.9 ± 0.7 |  |

* * *

From C=CSC(O)S.S=NC1C=C1S

| product | reaction energy (kcal/mol) | kind |
|---|---|---|
| C[C@H](S[C@@H](O)S)[C@@H]1C(=S)[C@@H]1N=S | -38.2 ± 2.2 | addition |
| O[C@H](S)SCC[C@H]1C(=S)[C@H]1N=S | -37.2 ± 2.2 | addition |